Computed reactant, transition state and product (gas phase, electronic energies; ±6 kJ/mol)

CC(C)[C@H]1N[C@@H]1C#N → CC(C)/C(N)=C\C#N

Start (Å)
C 0.45 0.27 -0.70
N -0.40 0.99 -1.64
C -0.06 1.62 -0.35
C -0.08 -0.99 -0.06
C -1.54 -0.88 0.36
C 0.80 -1.38 1.11
C 0.88 2.72 -0.34
N 1.64 3.59 -0.35
H 1.51 0.23 -0.94
H 0.15 1.41 -2.37
H -0.88 1.73 0.34
H -0.01 -1.77 -0.83
H -1.65 -0.22 1.22
H -1.92 -1.86 0.65
H -2.16 -0.49 -0.45
H 1.84 -1.50 0.81
H 0.47 -2.32 1.55
H 0.76 -0.62 1.89

Saddle point (Å), 247 kJ/mol above the start
C -0.15 0.39 -1.00
N -0.70 0.11 -2.27
C -0.01 1.72 -0.47
C -0.10 -0.83 -0.09
C -1.27 -0.79 0.89
C 1.23 -1.03 0.62
C 0.45 2.02 0.82
N 0.81 2.30 1.90
H 0.80 0.42 -1.69
H -0.84 1.00 -2.76
H -0.17 2.56 -1.13
H -0.26 -1.67 -0.77
H -1.15 0.01 1.62
H -1.33 -1.73 1.43
H -2.22 -0.64 0.37
H 2.06 -1.07 -0.09
H 1.21 -1.98 1.16
H 1.43 -0.25 1.35

Product (Å), -88 kJ/mol from the start
C -0.12 0.52 -0.88
N -0.33 0.34 -2.22
C -0.05 1.77 -0.36
C -0.03 -0.75 -0.07
C -1.20 -0.89 0.90
C 1.31 -0.88 0.65
C 0.08 2.04 1.03
N 0.19 2.28 2.16
H -0.05 -0.54 -2.61
H -0.22 1.13 -2.83
H -0.12 2.63 -1.01
H -0.11 -1.57 -0.79
H -1.16 -0.13 1.68
H -1.17 -1.87 1.38
H -2.16 -0.80 0.38
H 2.14 -0.78 -0.05
H 1.38 -1.86 1.12
H 1.42 -0.12 1.42

Changing bonds at start, saddle and product (Å; atoms numbered as listed): C1–H9 1.08, 1.17, 2.04; N2–C3 1.48, 2.51, 2.37; N2–H9 2.17, 1.63, 1.00